Substituent effects on [R]NC(=O)N[Si](C)(C)C ([1,3] hydrogen shift), computed (gas phase, no zero-point energy; closed-shell steps only; lowest routes found; ±0.7 kcal/mol)

R = difluoromethyl: C[Si](C)(C)NC(=O)NC(F)F → C[Si](C)(C)[NH2+]/C([O-])=N/C(F)F

R,barrier / kcal/mol,reaction energy / kcal/mol
4-chlorophenyl,49.5,+30.8
difluoromethyl,51.0,+30.7
hydroxy,51.6,+30.3
H,53.5,+35.1
formyl,60.5,+32.9